Isomers, calculated energies in eV (gas phase, electronic energies; best shapes found; ±0.03 eV)

| isomer | energy |
|---|---|
| C=N/C(CC(=S)OC)=N\C | 0.00 |
| C=NC(/C=C(\S)OC)=N/C | 0.49 |
| C/N=C1\C(C(=S)OC)N1C | 0.98 |
| C/N=C1\C(=C(/S)OC)N1C | 2.05 |

---

| isomer | energy |
|---|---|
| COC1CCC=C1N | 0.00 |
| C#C[C@H](N)[C@H](C)OC | 1.56 |
| C=C1N[C@@H]1[C@H](C)OC | 1.77 |
| C#CC([NH3+])[C-](C)OC | 4.64 |

---

| isomer | energy |
|---|---|
| C/C(=C\N)CN1CNCC1=S | 0.00 |
| C=C(C)C(N)SC1=NCNC1 | 0.42 |
| C=N/C(=C\N)SC(N)C(=C)C | 0.95 |
| C=NCC(=N)SC(N)C(=C)C | 0.96 |
| C=NC/N=C/SC(N)C(=C)C | 1.23 |
| C=C(C)C(N)SC1=NC[NH2+][CH-]1 | 2.16 |

---

| isomer | energy |
|---|---|
| O=C1C=CC/C(=N/Cl)N=C1 | 0.00 |
| O=C1C=N/C(=N\Cl)[C@H]2C[C@@H]12 | 0.14 |
| OC1=C2CC2/C(=N/Cl)N=C1 | 1.60 |

---

| isomer | energy |
|---|---|
| CCC(C=S)CC | 0.00 |
| CCCCCC=S | 0.03 |
| CC[C@H]1CC[C@H]1S | 0.20 |

---

| isomer | energy |
|---|---|
| C=C1N=CC=C(Cl)C1C(C)C | 0.00 |
| C=C1C(C(C)C)=C(Cl)C2CN12 | 0.80 |
| CC(C)C12CC1=NCC=C2Cl | 1.49 |
| CC(C)C1=C2CN2CC=C1Cl | 1.60 |

---

| isomer | energy |
|---|---|
| CCC(C=S)[Si](C)(C)C | 0.00 |
| C[Si](C)(C)CCCC=S | 0.17 |
| C[Si](C)(C)[C@H]1CC[C@H]1S | 0.38 |

---

| isomer | energy |
|---|---|
| N=C(F)C1C=CCCC1 | 0.00 |
| N/C(F)=C1/C=CCCC1 | 0.17 |
| NC(F)C1=CC=CCC1 | 0.19 |
| N[C@H](F)[C@@]12C=CC[C@@H]1C2 | 0.68 |
| C=C(/C=C\CC)C(=N)F | 0.79 |
| N[C@]1(F)C2=C[C@@H]1CCC2 | 2.65 |

---

| isomer | energy |
|---|---|
| CC(=O)OB(O)C1CCC1 | 0.00 |
| CC(=O)[C@H]1CC[C@@H]1B(O)O | 0.17 |
| C[C@@]1(O)OB(O)[C@H]2CC[C@@H]21 | 1.11 |

---

| isomer | energy |
|---|---|
| C#CC(=O)CS | 0.00 |
| C#CC(=S)CO | 0.26 |
| C=C1SC12CO2 | 0.90 |
| C#CC1(S)CO1 | 1.09 |
| SC=C=C1CO1 | 1.36 |